Loss of hydrogen cyanide: 4 computed examples (gas phase, electronic energies; products apart; closed-shell steps only; ±0.6 kcal/mol)

barrier, reaction energy in kcal/mol
C=NN(/C=C/C)CC | C#N.CC/C=N/CC | 36.5 | -17.1
C=CC(C)(C=N)OC | C#N.C/C=C(\C)OC | 42.3 | 3.1
C=CN(N=C)[Si](C)(C)Br | C#N.C=CN[Si](C)(C)Br | 67.3 | -16.8
C=C(CN)C(P)OCCC=N | C#N.C=C(CN)C(P)OCC | 103.4 | 7.7